Isomers, calculated energies in kcal/mol (gas phase, electronic energies; best shapes found; ±0.5 kcal/mol)

isomer,energy
C/C=C1/C[SiH2]CCC1=S,0
C/C=C/C[SiH2]/C=C/C=S,19
C/C=C/C[SiH2]/C=C\C=S,20
CC1CC[SiH2]C2=C(C2)S1,30
C/C=C/C[SiH2]C1CC1=S,35
CC[C@H]1C[SiH2][C@H]2C=C2S1,40
C/C=C/C/[SiH]=C/CC=S,43

isomer,energy
C=C1C=CCC(CC)C1,0
CCC1C=CC=C(C)C1,0
CCC1C=C(C)C=CC1,1
CCC1(C)C=CC=CC1,2
C[C@H]1[C@H]2C=C[C@H](C)C[C@@H]12,12
CC[C@H]1[C@@H]2C=C[C@@H](C)[C@@H]21,13
CC[C@H]1[C@@H]2C=C[C@H](C)[C@@H]21,14
C=C(C)/C=C\C=C/CC,21